Calculated reaction energies (gas phase, no zero-point energy; relative to separate molecules; ±3 kJ/mol)

reactant: C1=C2SN2N1.C=CC/N=C/C
product: C=CC/[N+](=C/C)C1=CNN1[S-]
reaction energy: -139 kJ/mol